Calculated barriers (electronic energies, gas phase; closed-shell steps only; from a machine-learned potential)

Reactant: CC[C@](C)(N)[C@H]1CCS1
Product: C=CC(C)(N)CC.C=S
Barrier: 58.1 ± 2.1 kcal/mol

Reactant: CC[C@](C)(N)[C@H]1CCS1
Product: C/C=C(\C)C1CCS1.N
Barrier: 77.1 ± 0.7 kcal/mol

Reactant: CC[C@](C)(N)[C@H]1CCS1
Product: C=C.CC/C(N)=C/SC
Barrier: 98.6 ± 2.1 kcal/mol

Reactant: CC[C@](C)(N)[C@H]1CCS1
Product: CC.CC(=N)C1CCS1
Barrier: 101.0 ± 0.6 kcal/mol

Reactant: CC[C@](C)(N)[C@H]1CCS1
Product: C1CSC1.CCC(C)=N
Barrier: 104.3 ± 0.6 kcal/mol

Reactant: CN1N=C2OCCC21
Product: C/N=N/C1=CCCO1
Barrier: 21.8 ± 0.6 kcal/mol

Reactant: CN1N=C2OCCC21
Product: C/N=C/CCOC#N
Barrier: 26.3 ± 2.1 kcal/mol

Reactant: CN1N=C2OCCC21
Product: C[N+]1=NC2OCC[C-]21
Barrier: 58.9 ± 0.8 kcal/mol

Reactant: CC1(CN)CCCC1
Product: C=N.CC1CCCC1
Barrier: 102.3 ± 0.6 kcal/mol

Reactant: CC1(CN)CCCC1
Product: CCC1(C)CCNC1
Barrier: 105.2 ± 2.1 kcal/mol

Reactant: CCC(=O)C1=CO1
Product: O=C1CCCC1=O
Barrier: 11.1 ± 0.3 kcal/mol

Reactant: CCCC(C)(C=O)N=S
Product: C/C(C=O)=N\S.C=CC
Barrier: 33.0 ± 2.1 kcal/mol

Reactant: CCCC(C)(C=O)N=S
Product: CCCC1OSN=C1C
Barrier: 53.8 ± 2.1 kcal/mol

Reactant: C=C/C(=N\C(C)=O)NCO
Product: CC1=NC(NCO)=CCO1
Barrier: 24.7 ± 0.7 kcal/mol

Reactant: C=C/C(=N\C(C)=O)NCO
Product: CC1=N[C@]2(NCO)C[C@@H]2O1
Barrier: 55.2 ± 0.7 kcal/mol

Reactant: C=C/C(=N\C(C)=O)NCO
Product: C=C/C(N=C)=N\C(C)=O.O
Barrier: 62.0 ± 0.7 kcal/mol

Reactant: C=C/C(=N\C(C)=O)NCO
Product: C=C/C(=N\C(=C)O)NCO
Barrier: 71.2 ± 0.7 kcal/mol

Reactant: C=C/C(=N\C(C)=O)NCO
Product: C=C1OC(C)=NC1NCO
Barrier: 74.6 ± 0.8 kcal/mol

Reactant: C=C/C(=N\C(C)=O)NCO
Product: CC/C=C(/N=C=O)NCO
Barrier: 91.6 ± 0.7 kcal/mol

Reactant: C/C(C=N)=N\C#N
Product: C=C(C=N)N=C=N
Barrier: 59.9 ± 0.5 kcal/mol

Reactant: CCN(CC(N)(O)CCl)OC
Product: CCN(CC(=O)CCl)OC.N
Barrier: 40.8 ± 0.8 kcal/mol

Reactant: CCN(CC(N)(O)CCl)OC
Product: CCN(C/C(N)=C/Cl)OC.O
Barrier: 56.8 ± 0.8 kcal/mol

Reactant: CCN(CC(N)(O)CCl)OC
Product: CCN(/C=C(\N)CCl)OC.O
Barrier: 59.4 ± 0.8 kcal/mol

Reactant: CCN(CC(N)(O)CCl)OC
Product: CCN(CC(=N)CCl)OC.O
Barrier: 61.1 ± 0.8 kcal/mol

Reactant: CCN(CC(N)(O)CCl)OC
Product: C/C=N\CC(N)(O)CCl.CO
Barrier: 61.4 ± 0.8 kcal/mol

Reactant: CCN(CC(N)(O)CCl)OC
Product: CC/N=C/C(=O)CCl.CO.N
Barrier: 65.2 ± 0.8 kcal/mol

Reactant: CCN(CC(N)(O)CCl)OC
Product: CCN(CC(N)=O)OC.CCl
Barrier: 71.7 ± 0.8 kcal/mol

Reactant: CCSC1=C(CN)C1
Product: C=C.NCC1CC1=S
Barrier: 46.2 ± 0.6 kcal/mol

Reactant: CCSC1=C(CN)C1
Product: CC.N/C=C1\CC1=S
Barrier: 68.6 ± 0.7 kcal/mol

Reactant: CCSC1=C(CN)C1
Product: C=N.CCSC1=CC1
Barrier: 81.6 ± 0.6 kcal/mol

Reactant: C=CC(O)(O)C#CO
Product: CC1C(=C=O)C1(O)O
Barrier: 36.2 ± 0.3 kcal/mol

Reactant: C=CC(O)(O)C#CO
Product: C=CC(O)=C=C=O.O
Barrier: 42.5 ± 0.3 kcal/mol

Reactant: C=CC(O)(O)C#CO
Product: C=CC(=O)C#CO.O
Barrier: 42.6 ± 0.3 kcal/mol

Reactant: C=CC(O)(O)C#CO
Product: C=CC(O)(O)C=C=O
Barrier: 61.5 ± 0.3 kcal/mol

Reactant: NCC(=C=O)CC(N)=S
Product: NCC1CC(=S)NC1=O
Barrier: 49.0 ± 0.6 kcal/mol

Reactant: NCC(=C=O)CC(N)=S
Product: NC1(S)CC(=C=O)CN1
Barrier: 49.5 ± 0.6 kcal/mol

Reactant: NCC(=C=O)CC(N)=S
Product: N/C=C1\CC(N)(S)C1=O
Barrier: 68.2 ± 0.6 kcal/mol

Reactant: NCC(=C=O)CC(N)=S
Product: C=C(C=O)CN.N=C=S
Barrier: 68.3 ± 0.6 kcal/mol

Reactant: NCC(=C=O)CC(N)=S
Product: CC(=C=O)CN.N=C=S
Barrier: 91.6 ± 0.7 kcal/mol

Reactant: O=C1CC=C2OC2O1
Product: C=CC(=O)C=O.[C-]#[O+]
Barrier: 19.3 ± 0.3 kcal/mol

Reactant: O=C1CC=C2OC2O1
Product: O=C1C[C@H]2C(=O)[C@H]2O1
Barrier: 21.5 ± 0.5 kcal/mol

Reactant: O=C1CC=C2OC2O1
Product: O=C1C=CCC(=O)O1
Barrier: 35.5 ± 2.0 kcal/mol